Computed reactions, easiest found (gas phase, no zero-point energy; reactants and products apart; closed-shell steps only; machine-learned potential)

reaction, reaction energy, barrier (kcal/mol)
COCCOO.P>>COCCO.O=[PH3]  -74.4 ± 0.5  19.1 ± 0.5
COCCOO.P>>COCCOO[PH4]  +12.7 ± 0.5  44.5 ± 0.5
COCOO.O=P(O)(O)O>>COCOP(=O)(O)O.OO  +6.2 ± 0.7  31.3 ± 0.7
C=CCCOO.c1ccncc1>>OOCC[C@H]1C[C@H]2C=C[C@@H]1C=N2  -5.2 ± 0.9  30.8 ± 0.9
CC#CCOO.c1ccncc1>>CC1=C(COO)[C@H]2C=C[C@@H]1C=N2  -14.4 ± 0.8  32.7 ± 0.9
CC#CCOO.c1ccncc1>>CC1=C(COO)[C@H]2C=C[C@@H]1N=C2  -14.7 ± 0.8  32.9 ± 0.9
OOCc1ccco1.c1cc[nH]c1>>O.O=Cc1ccco1.c1cc[nH]c1  -58.8 ± 0.9  49.4 ± 2.3
OOCc1ccco1.c1cc[nH]c1>>OOC[C@H]1OC=C[C@@H]1[C@@H]1C=CN=C1  +11.0 ± 0.9  51.9 ± 0.9
OOCc1ccco1.c1cc[nH]c1>>OOCC1=CCC(n2cccc2)O1  -5.0 ± 0.9  69.3 ± 1.0
OOCc1ccco1.c1cc[nH]c1>>OOC[C@]1([C@H]2C=C=CN2)CC=CO1  +62.4 ± 0.9  98.2 ± 0.9
CC(=O)NCOO.[SiH4]>>CC(NCOO)O[SiH3]  -25.7 ± 0.6  36.8 ± 0.6
CC(=O)NCOO.[SiH4]>>CC(=O)NCOO[SiH3].[H][H]  -15.6 ± 0.6  45.3 ± 0.6